Computed reactions, easiest found (gas phase, no zero-point energy; reactants and products apart)

reactant: BC(O)F.CCCC1=CS1
product: CCC[C@@]1([O+]2[BH2-][C@@H]2F)CS1
barrier: 17.9 ± 0.7 kcal/mol
reaction energy: -42.7 ± 0.7 kcal/mol

reactant: CC([SiH3])(C=S)N=N
product: C/C(C=S)=N/N[SiH3]
barrier: 20.3 ± 0.5 kcal/mol
reaction energy: -20.2 ± 0.5 kcal/mol

reactant: CC([SiH3])(C=S)N=N
product: C/C(=C\[S-])[N+](=N)[SiH3]
barrier: 24.3 ± 0.5 kcal/mol
reaction energy: -5.8 ± 0.5 kcal/mol

reactant: CC([SiH3])(C=S)N=N
product: C[C@@]1(N=N)[SiH2][C@@H]1S
barrier: 45.0 ± 0.5 kcal/mol
reaction energy: 10.8 ± 0.5 kcal/mol

reactant: CC([SiH3])(C=S)N=N
product: CC1SNN=C1[SiH3]
barrier: 55.8 ± 0.5 kcal/mol
reaction energy: -14.1 ± 0.5 kcal/mol

reactant: C=C/C(=C/C(C)C)OC
product: COC1=CCC1C(C)C
barrier: 40.6 ± 0.4 kcal/mol
reaction energy: 3.9 ± 0.4 kcal/mol

reactant: C=C/C(=C/C(C)C)OC
product: C=C[C-](CC(C)C)[O+]=C
barrier: 58.7 ± 0.4 kcal/mol
reaction energy: 40.2 ± 2.0 kcal/mol

reactant: C=C/C(=C/C(C)C)OC
product: C=C=C=CC(C)C.CO
barrier: 86.2 ± 0.4 kcal/mol
reaction energy: 39.0 ± 0.4 kcal/mol